Calculated reactions, lowest barriers found (gas phase, no zero-point energy; products apart; closed-shell steps only)

Reactions of O=C(c1ccc(C(F)(F)F)cc1)C1CC1

| product | reaction energy (kcal/mol) | barrier (kcal/mol) | kind |
|---|---|---|---|
| C=CCC(=O)c1ccc(C(F)(F)F)cc1 | -2.3 ± 1.1 | 62.3 ± 2.3 |  |
| C=C(C)C(=O)c1ccc(C(F)(F)F)cc1 | -5.7 ± 1.1 | 76.5 ± 2.3 |  |

Reactions of O=C(C1CC1)C1CC1

| product | reaction energy (kcal/mol) | barrier (kcal/mol) | kind |
|---|---|---|---|
| C1=C(C2CC2)OCC1 | 0.1 ± 0.3 | 56.3 ± 0.3 | [1,3] shift of a group |
| C=CCC(=O)C1CC1 | -2.3 ± 0.3 | 63.1 ± 2.0 |  |
| C=C/C=C(\O)C1CC1 | 5.2 ± 0.3 | 65.3 ± 2.0 |  |
| C=C(C)C(=O)C1CC1 | -6.3 ± 0.3 | 75.7 ± 2.1 |  |
| C1CC1[C@@]12CC[C@@H]1O2 | 28.7 ± 0.3 | 91.7 ± 2.0 |  |
| C1CC1.O=C=C1CC1 | 45.8 ± 0.3 | 100.5 ± 0.3 |  |
| C=CCC1CC1.[C-]#[O+] | 6.5 ± 0.3 | 105.2 ± 0.3 | loss of carbon monoxide |

Reactions of COC(=O)C(=O)C1CC1

| product | reaction energy (kcal/mol) | barrier (kcal/mol) | kind |
|---|---|---|---|
| C/C=C/C(=O)C(=O)OC | -6.6 ± 0.4 | 60.8 ± 2.0 |  |
| C=C/C=C(\O)C(=O)OC | -6.7 ± 0.4 | 63.5 ± 2.0 |  |
| COC(=O)C(O)=C1CC1 | 15.3 ± 0.4 | 77.1 ± 0.4 | [1,3] hydrogen shift |
| CO[C@@H]1O[C@H]2C[C@H]2C1=O | 21.8 ± 0.4 | 110.1 ± 2.0 |  |